Calculated reaction energies (gas phase, no zero-point energy; reactants and products apart; closed-shell steps only)

reaction, reaction energy (kcal/mol)
CC[C@H](PO)/C(C)=C/[C@@H](C)O>>CC/C=C(/C)CC(C)O.O=P,+23.8 ± 0.8
CC[C@H](PO)/C(C)=C/[C@@H](C)O>>CC[C@@H]1P(O)[C@]1(C)C[C@@H](C)O,-3.4 ± 0.8
CC[C@H](PO)/C(C)=C/[C@@H](C)O>>C=C(/C=C/C)C(CC)PO.O,+10.2 ± 0.8
CC[C@H](PO)/C(C)=C/[C@@H](C)O>>CC[C@H](PO)[C@@H](C)[C@H]1O[C@@H]1C,+11.4 ± 0.8
CC[C@H](PO)/C(C)=C/[C@@H](C)O>>C.CCC(PO)/C(C)=C/C=O,+8.9 ± 0.8
C=C(C#N)[C@H]1NC[C@H]1O>>C/C(C#N)=C\NCC=O,-19.2 ± 0.6
C=C(C#N)[C@H]1NC[C@H]1O>>C=C1C(=N)O[C@@H]2CN[C@H]12,-3.4 ± 0.6
C=C(C#N)[C@H]1NC[C@H]1O>>C[C@]1(C#N)O[C@@H]2CN[C@@H]21,+12.0 ± 0.6
C=C(C#N)[C@H]1NC[C@H]1O>>C=C(C#N)CNCC=O,-8.3 ± 0.6
C=C(Br)N(C)C.NC1C/C1=C\Cl>>CN(C)[C@](C)(Br)[C@H](Cl)C1=C[C@H]1N,-18.7 ± 0.8
C=C[C@](C)(F)[C@H](N)NCC>>C=CC(C)(F)/C=N\CC.N,+17.2 ± 0.7
CPC(=N)[C@H](N)[C@](C)(O)S>>CC(O)=S.CP/C(N)=C/N,+6.7 ± 0.7
CPC(=N)[C@H](N)[C@](C)(O)S>>CC(=O)S.CP/C(N)=C/N,+4.8 ± 0.7
CPC(=N)[C@H](N)[C@](C)(O)S>>CPC(=N)C(N)C(C)=S.O,+13.0 ± 0.7
CO/C(Cl)=N/C(=O)C=S>>COC(Cl)/N=C1/OC1=S,+39.1 ± 0.6
CO/C(Cl)=N/C(=O)C=S>>CO/C(Cl)=N/C(O)=C=S,+23.6 ± 0.6
CO/C(Cl)=N/C(=O)C=S>>CO/C(Cl)=[NH+]/C([O-])=C=S,+56.2 ± 2.1